Easiest reactions found, calculated (electronic energies, gas phase; products apart; closed-shell steps only)

Start: NN1CCONC1

| product | reaction energy (kJ/mol) | barrier (kJ/mol) |
|---|---|---|
| NN1CC[NH+]([O-])C1 | 60 ± 2 | 252 ± 9 |
| C=NOCCNN | 32 ± 2 | 253 ± 2 |
| NCN(N)CC=O | -127 ± 2 | 260 ± 9 |
| N=CN(N)CCO | -157 ± 2 | 261 ± 9 |
| [NH3+]N1[CH-]NOCC1 | 310 ± 2 | 312 ± 2 |
| NN1CNC(O)C1 | -154 ± 2 | 365 ± 9 |

Start: C[C@@H]1C=CN[C@]1(C)Cl

| product | reaction energy (kJ/mol) | barrier (kJ/mol) |
|---|---|---|
| CC1=NC=CC1C.Cl | 52 ± 2 | 73 ± 2 |
| C[C@@H]1C[C]N[C@]1(C)Cl | 127 ± 2 | 265 ± 2 |
| C=C1N=CCC1C.Cl | 64 ± 2 | 290 ± 2 |
| C.CC1(Cl)C=CC=N1 | 74 ± 2 | 359 ± 2 |